Calculated reactions and barriers (gas phase, no zero-point energy; products apart; ±0.03 eV)

reactant: NC[C@@]1(S[C@@H:2]([CH3:1])[Cl:3])CO1
product: NCC1(S[CH:2]=[CH2:1])CO1.[ClH:3]
bonds: broken C1–H4, C2–Cl3; formed Cl3–H4
barrier: 2.15 eV
reaction energy: 0.77 eV

reactant: C[C@@H](Cl)S[C@:1]1([CH2:2]N)C[O:3]1
product: CC(Cl)S/[C:1](C[OH:3])=[CH:2]\N
bonds: broken C1–O3, C2–H4; formed O3–H4
barrier: 2.55 eV
reaction energy: -0.82 eV

reactant: C[C@@H](Cl)S[C@:1]1([CH2:2]N)C[O:3]1
product: CC(Cl)S/[C:1](C[OH:3])=[CH:2]/N
bonds: broken C1–O3, C2–H4; formed O3–H4
barrier: 2.58 eV
reaction energy: -0.88 eV

reactant: C[C@@H](Cl)[S:1][C@:2]1([CH2:3]N)CO1
product: CC(Cl)[SH:1].N/[CH:3]=[C:2]1/CO1
bonds: broken S1–C2, C3–H4; formed S1–H4
barrier: 3.16 eV
reaction energy: 1.36 eV